[R]c1ccco1 with phosphaethene ([4+2] cycloaddition): calculated barriers against R (electronic energies, gas phase; relative to separate molecules; lowest routes found; ±3 kJ/mol)

R = 4-fluorophenyl: C=P.Fc1ccc(-c2ccco2)cc1 → Fc1ccc([C@@]23C=C[C@@H](CP2)O3)cc1

barrier, kJ/mol
C=P.O=C(O)c1ccco1 → O=C(O)[C@@]12C=C[C@@H](CP1)O2: 45
C=P.CSc1ccco1 → CS[C@@]12C=C[C@@H](CP1)O2: 44
C=P.Fc1ccco1 → F[C@@]12C=C[C@@H](CP1)O2: 36
C=P.C[Si](C)(C)c1ccco1 → C[Si](C)(C)[C@@]12C=C[C@@H](CP1)O2: 39
C=P.CS(=O)c1ccco1 → CS(=O)C12C=CC(CP1)O2: 34
C=Cc1ccco1.C=P → C=C[C@@]12C=C[C@@H](CP1)O2: 44
C=P.O=C(O)Cc1ccco1 → O=C(O)C[C@@]12C=C[C@@H](CP1)O2: 34
C=P.CCc1ccco1 → CC[C@@]12C=C[C@@H](CP1)O2: 34
C=P.[SiH3]c1ccco1 → [SiH3][C@@]12C=C[C@@H](CP1)O2: 36
C=P.CC(=O)c1ccco1 → CC(=O)[C@@]12C=C[C@@H](CP1)O2: 35
C=P.c1coc(C2CO2)c1 → C1=C[C@@]2([C@H]3CO3)O[C@@H]1CP2: 35
C=P.COc1ccco1 → CO[C@@]12C=C[C@@H](CP1)O2: 38
C=P.CP(C)c1ccco1 → CP(C)[C@@]12C=C[C@@H](CP1)O2: 43
C=P.c1coc(-c2ccco2)c1 → C1=C[C@@]2(c3ccco3)O[C@@H]1CP2: 46
C=P.Fc1ccc(-c2ccco2)cc1 → Fc1ccc([C@@]23C=C[C@@H](CP2)O3)cc1: 41